Easiest reactions found, calculated (gas phase, electronic energies; products apart; from a machine-learned potential)

reactant: C=[B-](C#[O+])C(N)O
product: C=[B-](C#[O+])C=O.N
barrier: 39.3 ± 0.5 kcal/mol
reaction energy: 8.7 ± 0.5 kcal/mol

reactant: C=[B-](C#[O+])C(N)O
product: C[B-]1(C#[O+])OC1N
barrier: 51.5 ± 0.5 kcal/mol
reaction energy: -17.6 ± 0.5 kcal/mol

---

reactant: CCC(CS)OC=O
product: CC[C@@H]1CS[C@@H](O)O1
barrier: 42.9 ± 0.6 kcal/mol
reaction energy: 3.5 ± 0.6 kcal/mol

reactant: CCC(CS)OC=O
product: CC/C=C\S.O=CO
barrier: 49.8 ± 0.6 kcal/mol
reaction energy: 15.8 ± 0.6 kcal/mol

reactant: CCC(CS)OC=O
product: CCC(O)CSC=O
barrier: 51.3 ± 0.6 kcal/mol
reaction energy: 4.6 ± 0.6 kcal/mol

reactant: CCC(CS)OC=O
product: C/C=C/CS.O=CO
barrier: 51.6 ± 0.6 kcal/mol
reaction energy: 15.5 ± 0.6 kcal/mol

reactant: CCC(CS)OC=O
product: C=C(CC)OC=O.S
barrier: 78.8 ± 2.1 kcal/mol
reaction energy: 21.6 ± 0.6 kcal/mol

reactant: CCC(CS)OC=O
product: C=S.CCCOC=O
barrier: 84.5 ± 0.6 kcal/mol
reaction energy: 28.6 ± 0.6 kcal/mol

reactant: CCC(CS)OC=O
product: O[C@@H]1CC[C@@H](CS)O1
barrier: 86.8 ± 0.6 kcal/mol
reaction energy: 5.0 ± 0.6 kcal/mol

reactant: CCC(CS)OC=O
product: CCC=O.O=CCS
barrier: 90.0 ± 0.6 kcal/mol
reaction energy: 26.5 ± 0.6 kcal/mol

---

reactant: C/C=C/C(=C=S)NC
product: CNC1=CC(C)C1=S
barrier: 24.5 ± 0.6 kcal/mol
reaction energy: -8.3 ± 0.6 kcal/mol

reactant: C/C=C/C(=C=S)NC
product: C/C=C/C([C]S)=N\C
barrier: 43.9 ± 0.6 kcal/mol
reaction energy: 35.7 ± 0.6 kcal/mol

reactant: C/C=C/C(=C=S)NC
product: C/C=C/C(C=S)=N\C
barrier: 49.4 ± 2.1 kcal/mol
reaction energy: -7.3 ± 0.6 kcal/mol

reactant: C/C=C/C(=C=S)NC
product: C=CC1C(S)=C1NC
barrier: 49.4 ± 0.6 kcal/mol
reaction energy: 26.6 ± 0.6 kcal/mol

reactant: C/C=C/C(=C=S)NC
product: C/[NH+]=C1/C([S-])=CC1C
barrier: 50.9 ± 0.6 kcal/mol
reaction energy: 4.1 ± 0.6 kcal/mol